Calculated reaction energies (gas phase, electronic energies; reactants and products apart; closed-shell steps only; ±0.7 kcal/mol)

CN(CO)C(=C=C=O)C(=O)Cl

| product | reaction energy (kcal/mol) |
|---|---|
| C/N=C(/C=C=O)C(=O)Cl.C=O | 14.2 |
| CN1COC(=O)C1=C=C=O.Cl | -4.8 |
| CN1COC(O)(Cl)C1=C=C=O | -1.2 |
| C/N=C(\C=C=O)C(=O)Cl.C=O | 8.4 |
| C=[N+](C)C(=C=C([O-])O)C(=O)Cl | 20.8 |
| C=O.CNC(=C=C=O)C(=O)Cl | 15.0 |

CC1(C)CC=C1/C=C\Br

| product | reaction energy (kcal/mol) |
|---|---|
| C=CC(/C=C\Br)=C(C)C | -6.0 |
| C=C(C)CC=C=CCBr | 7.9 |
| C.CC1=CC=C1/C=C\Br | 52.2 |

C[C@H](CO)[C@]1([SiH3])CCPS1

| product | reaction energy (kcal/mol) |
|---|---|
| CC(CO)/C([SiH3])=C/CP=S.[H][H] | 41.0 |
| C=C(C)C1([SiH3])CCPS1.O | 8.3 |
| CC(C)C1([SiH2]O)CCPS1 | -45.8 |
| C=O.CCC1([SiH3])CCPS1 | 17.2 |

OC1CN1C=C1NN1

| product | reaction energy (kcal/mol) |
|---|---|
| O=CC/N=C\C1NN1 | -29.8 |
| CC(O)/N=C/C1=NN1 | -21.7 |
| O=CC/N=C/C1NN1 | -33.5 |
| OCC/N=C/C1=NN1 | -15.4 |

O=C1OCC1Br.O=C[SiH]1CO1

| product | reaction energy (kcal/mol) |
|---|---|
| O=C[Si@H]1OCC(=O)[C@H](Br)CO1 | -79.0 |

C/C=C(/F)C#N.ClN=C1CC1

| product | reaction energy (kcal/mol) |
|---|---|
| C[C@H]1C/C(=N/Cl)C[C@@]1(F)C#N | -64.7 |

COCNC=C=CON

| product | reaction energy (kcal/mol) |
|---|---|
| C#C/C=N/COC.NO | 13.9 |
| C#CCNCOC.N=O | 28.1 |
| C=NC=C=CON.CO | 17.4 |
| COCNC=C=C=O.N | -47.6 |

C=C(C)[C@]1(C)[C@H]2NN(C=S)[C@H]21

| product | reaction energy (kcal/mol) |
|---|---|
| C=C(C)[C@](C)(C=N)[C@H]1N=CS1 | -38.0 |
| C=C(C)[C@]1(C)N[C@H]1/C=N/C=S | -30.4 |
| C=C(C)C1(C)[C]N(C=S)NC1 | 1.4 |